Loss of hydrogen cyanide, calculated reaction energy and barrier (gas phase, electronic energies; products apart; closed-shell steps only; machine-learned potential)

reaction energy, barrier in kcal/mol
- C=NSC(=C)C1=CC(=C)CS1 → C#N.C=C1C=C(C(C)=S)SC1: -7.9 ± 0.8, 34.2 ± 0.8
- C=NCCC(C)(CF)CF → C#N.CCC(C)(CF)CF: -0.6 ± 0.7, 78.4 ± 2.1
- C=N[C@@H]1[C@@H]2C(F)(F)[C@]12C → C#N.CC1=CCC1(F)F: -19.3 ± 0.7, 46.0 ± 0.7
- CC[SiH2]C(C)C=N → C#N.CC[SiH2]CC: 10.0 ± 0.5, 99.5 ± 0.5
- C=NC(C#CCl)N=C → C#N.C=NC=C=CCl: -6.3 ± 0.6, 39.8 ± 0.6
- C=NN(C=O)CCC → C#N.CCCNC=O: -12.5 ± 0.6, 73.3 ± 0.6
- C=NCC#COCC → C#N.C=C=COCC: -5.6 ± 0.6, 41.4 ± 0.6
- C=NN(C=O)CCC → C#N.CCC/N=C/O: -0.9 ± 0.6, 53.0 ± 0.6
- N=CNB=O → C#N.N=BO: 30.3 ± 0.4, 50.0 ± 0.4
- C=NC(C#CCl)N=C → C#N.C/N=C/C#CCl: -3.0 ± 0.6, 39.9 ± 0.6